[1,3] hydrogen shift: 15 computed examples (electronic energies, gas phase; closed-shell steps only)

barrier, reaction energy in kcal/mol
O=C(Br)CO → O/C=C(/O)Br: 78.1 ± 0.3, 17.5 ± 0.4
CCC(C)/C(C=O)=C/N → CC[C@@H](C)[C@H](C=N)C=O: 65.2 ± 0.6, 10.2 ± 0.6
NC(=O)COCOCO → N/C(O)=C\OCOCO: 74.4 ± 0.7, 25.6 ± 0.6
N/C=C/C(N)C=O → N=CCC(N)C=O: 64.9 ± 0.5, -0.5 ± 0.5
NC(=O)/C=C/C(C=O)C=O → N=C(O)/C=C/C(C=O)C=O: 47.8 ± 0.7, 12.5 ± 0.7
CC1CN(CC(=O)Br)[SiH2]1 → CC1CN(/C=C(/O)Br)[SiH2]1: 75.7 ± 0.6, 22.2 ± 0.6
CC#CC(C)CC(N)=S → CC#CC(C)/C=C(\N)S: 58.0 ± 0.6, 17.5 ± 0.6
COC(C=O)/C=C\S(C)=O → COC(C=O)/C=[C-]\[S+](C)O: 47.4 ± 0.7, 33.6 ± 0.7
O=CC(/C=C\Cl)c1ccc(F)cc1 → O=CC(/C=C\Cl)=C1/C=CC(F)=CC1: 78.4 ± 0.9, 25.4 ± 0.9
OC([SiH3])=C=C1CCC1Br → O=C([SiH3])/C=C1\CCC1Br: 50.0 ± 0.6, -17.8 ± 0.6
N#CCC(=O)Br → N#C/C=C(/O)Br: 69.4 ± 0.4, 12.9 ± 0.4
CC(C)/C=C/CC=O → CC(C)/C=C/C=C\O: 73.8 ± 0.3, 3.8 ± 0.3
C=CC(C=O)c1ccc(Cl)cc1 → C=C/C(C=O)=C1\C=CC(Cl)=CC1: 77.2 ± 0.9, 23.6 ± 0.9
CS(=O)/C=C\CC=O → C[S+](O)/[C-]=C\CC=O: 50.0 ± 0.6, 36.9 ± 0.6
CC(=O)NCOCOCN(C)C → C/C(O)=N\COCOCN(C)C: 47.7 ± 0.8, 14.7 ± 0.8